Calculated reactions and barriers (gas phase, no zero-point energy; reactants and products apart; machine-learned potential, ±0.4 kcal/mol)

C[C:1](O)=[O:2].[BrH:3] → C[C:1](O)([OH:2])[Br:3] (addition): broken Br3–H4; formed C1–Br3, O2–H4; barrier 19.9 kcal/mol; reaction energy 4.5 kcal/mol

C[C:1](=O)[OH:2].[BrH:3] → C[C:1](=O)[Br:3].[OH2:2] (exchange): broken C1–O2, Br3–H4; formed C1–Br3, O2–H4; barrier 27.7 kcal/mol; reaction energy 7.9 kcal/mol

O=[C:2]([CH3:1])[OH:3].[BrH:4] → O=[C:2]=[O:3].[BrH:4].[CH4:1] (loss of methane): broken C1–C2, O3–H5, Br4–H6; formed C1–H6, H5–Br4; barrier 62.0 kcal/mol; reaction energy -6.8 kcal/mol